Loss of ketene, calculated barrier and reaction energy (gas phase, no zero-point energy; products apart; closed-shell steps only; machine-learned potential)

barrier, reaction energy in kcal/mol
- C#CON1NN1 → C=C=O.N1=NN1: 2.2 ± 0.4, -59.5 ± 0.4
- C#COC(N)(O)P → C=C=O.N=C(O)P: 12.2 ± 0.5, -25.3 ± 0.5
- C=CC#CN(S)C(=C)O → C=C=O.C=CC=C=NS: 38.4 ± 0.6, -2.2 ± 0.6
- CS[C@@H](O)/C=C/[C@@H](S)C(C)=O → C=C=O.CSC(O)C/C=C/S: 69.0 ± 0.8, 27.7 ± 0.8
- CC/C(OC(C)=O)=C(/C)F → C=C=O.CC/C(O)=C(/C)F: 72.6 ± 0.7, 37.1 ± 0.7
- CC(=O)C1(C)COC(C)=C1C → C=C=O.CC1=C(C)C(C)OC1: 77.6 ± 2.1, 32.1 ± 0.5